Isomers by computed energy, kJ/mol (gas phase, electronic energies; best shapes found; from a machine-learned potential)

CC(C=O)[SiH2]C(N)=O  0
C=C(CO)[SiH2]C(N)=O  54 ± 2
CC1([SiH2]C(N)=O)CO1  101 ± 2
CC1([SiH2]C(=N)O)CO1  147 ± 2
CC1(/[SiH]=C(\N)O)CO1  237 ± 2

---

COC1CSC=NO1  0
CO[C@@H]1CS[C@H]1N=O  111 ± 2
COC(C=[N+]=O)C[S-]  223 ± 9

---

CC(=N/N)/C(N)=C(/C)Br  0
C/C(N=N)=C(\N)C(C)Br  12 ± 3
C=C(NN)/C(N)=C(/C)Br  49 ± 3
C/C(Br)=C(\N)[C-](C)[NH+]=N  76 ± 3

---

CCC(F)C(C)=O  0
CC(=O)C(C)CF  4 ± 2
C/C(O)=C(/C)CF  47 ± 2
C/C(O)=C(\C)CF  48 ± 2
C=C(O)C(C)CF  51 ± 2
C[C@@H]1[C@@H](F)[C@]1(C)O  103 ± 2